Loss of ammonia, calculated (electronic energies, gas phase; closed-shell steps only; machine-learned potential, ±0.6 kcal/mol)

barrier in kcal/mol
CC(Cl)C(N)(O)O>>CC(Cl)C(=O)O.N  36
CC1=C(CS)[C@@](C)(N)[C@H](S)C1>>CC1=CC(S)C(C)=C1CS.N  57
CC1CCCC1(N)N>>C=CCC(C)[C]N.N  102
CC1CCCC1(N)N>>CC1CCC=C1N.N  73
CNCC(C)(F)N(C)N>>C=NC(C)(F)CNC.N  72
CC(N)CC(=O)C=S>>C=CCC(=O)C=S.N  76